Isomers, calculated energies in kcal/mol (gas phase, electronic energies; best shapes found; machine-learned potential)

isomer,energy
CC1CCCCN1C,0.0
C[C@H]1CCN(C)[C@@H]1C,2.1 ± 0.6
C=NC(C)CCCC,11.0 ± 0.6
CC1[CH-]CCC[NH+]1C,68.4 ± 0.6

isomer,energy
CC(=O)[C@H]1COC[C@H]1N,0.0
COC/C(=C\N)C(C)=O,6.2 ± 0.6
COCC(C=N)C(C)=O,14.1 ± 0.6
C=C(O)/C(=C/N)COC,23.1 ± 0.6

isomer,energy
COP(=O)(NC(=O)C1CCCC1)OC,0.0
COP(=O)(OC)[C@H]1CCC[C@H]1C(N)=O,5.1 ± 1.0
COP1(O)(OC)NC(=O)C2CCCC21,24.8 ± 1.0
COP(O)(OC)=C1CCCC1C(N)=O,49.2 ± 1.0

isomer,energy
B1CCNC1,0.0
[BH2-]1C=[NH+]CC1,5.2 ± 0.3
C=NCBC,9.2 ± 0.4
BCCN=C,20.8 ± 0.3
BCNC=C,21.5 ± 0.3
[BH-]1=CC[NH2+]C1,23.2 ± 0.3
B=CCNC,39.6 ± 0.3

isomer,energy
CC(=O)N(C)[SiH](N)Cl,0.0
CC(=O)[SiH](Cl)N(C)N,66.4 ± 0.6
C=C(O)[SiH](Cl)N(C)N,68.6 ± 0.6
CN1N[C@](C)(O)[Si@H]1Cl,78.7 ± 0.6

isomer,energy
C/C(N)=C(\F)C(=N)N,0.0
CC(=N)C(F)=C(N)N,3.1 ± 0.6
C=C(N)C(F)=C(N)N,12.9 ± 0.6
CC1=C(F)C(N)(N)N1,31.1 ± 0.6

isomer,energy
CS[C@H]1CCC[C@@H]1P(=O)(O)O,0.0
CSC1CCCC1=P(O)(O)O,39.6 ± 0.8
CSC1CC2CC1P2(O)(O)O,49.0 ± 0.8
CSC12CCCC1P2(O)(O)O,52.9 ± 0.8
C=CCC(C=P(O)(O)O)SC,56.0 ± 0.8
CS/C=C\CCC=P(O)(O)O,58.1 ± 0.8

isomer,energy
O=S(=O)(O)OC1CCCC1,0.0
O=S(=O)([O-])[OH+]C1CCCC1,14.3 ± 0.7
C=CCCCOS(=O)(=O)O,17.4 ± 0.7
O=S1(O)(O)OC12CCCC2,60.3 ± 0.7

isomer,energy
C[C@H]1C=NC[Si@@H]1N,0.0
[C-]#[N+]C[SiH](N)CC,10.5 ± 0.5
C[C@]12CN1C[Si@@H]2N,29.8 ± 0.5
CC/C=N\C[SiH]=N,44.1 ± 0.5
C/C=C\NC[SiH]=N,45.9 ± 0.5

isomer,energy
C/C(N)=C(\C)C(=O)SC(C)Cl,0.0
C[C@H]1C(=O)C[C@@](S)(Cl)[C@@]1(C)N,1.3 ± 0.8
C/C(C(N)=O)=C(\C)C(C)(S)Cl,7.6 ± 0.8
CC1=C(O)S[C@](C)(Cl)[C@@]1(C)N,10.4 ± 0.8
CC(=C=O)[C@](C)(N)[C@](C)(S)Cl,25.5 ± 0.8